Calculated reactions, lowest barriers found (electronic energies, gas phase; products apart; ±3 kJ/mol)

Start: CPC[C@@H](N)[C@](C)(N)S

| product | reaction energy (kJ/mol) | barrier (kJ/mol) |
|---|---|---|
| CPC[C@@H](N)[C@](C)([NH3+])[S-] | 52 | 110 |
| CC(N)S.CPCC=N | 82 | 399 |